Easiest reactions found, calculated (gas phase, no zero-point energy; relative to separate molecules; ±0.4 kcal/mol)

{"reactant": "O.O=C1C=C(O)C(=O)O1", "reactions_kcal_mol": [{"product": "O=C(O)/C=C(/O)C(=O)O", "barrier": 28.5, "reaction_energy": -9.2}, {"product": "O=C1C=C(O)C(O)(O)O1", "barrier": 41.1, "reaction_energy": -1.9, "type": "addition"}, {"product": "O=C1OC(O)(O)C=C1O", "barrier": 47.0, "reaction_energy": 3.2, "type": "addition"}, {"product": "O=C1CC(O)(O)C(=O)O1", "barrier": 52.6, "reaction_energy": -9.8, "type": "addition"}]}